Computed reactions and their energies (electronic energies, gas phase; products apart; closed-shell steps only; from a machine-learned potential, ±0.6 kcal/mol)

reaction, reaction energy (kcal/mol)
C/C=C1/C[C@H](C)[C@H](C)C1>>CC[C@]12C[C@@H](C)[C@@]1(C)C2  25.4
COCOCC(N)F>>COCOCC=N.F  17.0
COCOCC(N)F>>COCO/C=C\N.F  16.3
COCOCC(N)F>>COC.NC(F)C=O  14.0
COCOCC(N)F>>C=O.COCC(N)F  14.5
COCOCC(N)F>>C=C(N)F.COCO  13.7
COCOCC(N)F>>COCOC.N=CF  19.5
COCOCC(N)F>>CC(N)F.COC=O  -16.0